Calculated relative energies of isomers, kcal/mol (gas phase, no zero-point energy; best shapes found; from a machine-learned potential, ±0.6 kcal/mol)

| isomer | energy |
|---|---|
| C/N=C(/C)NC(C)(C)N | 0.0 |
| C=C(NC)NC(C)(C)N | 5.4 |
| C=C([N-]C(C)(C)[NH3+])NC | 51.4 |